Calculated relative energies of isomers, kcal/mol (gas phase, no zero-point energy; best shapes found)

| isomer | energy |
|---|---|
| CC(=S)OC(O)S | 0.0 |
| CC(O)(S)OC=S | 6.6 ± 0.5 |
| C[C@]1(S)O[C@H](S)O1 | 17.5 ± 0.5 |

---

| isomer | energy |
|---|---|
| CC[C@@H](C)[C@H](C)C(=O)O | 0.0 |
| CCC(C)CCC(=O)O | 0.3 ± 0.4 |
| C[C@@H]1CCC(O)(O)[C@H]1C | 7.7 ± 0.4 |

---

| isomer | energy |
|---|---|
| CC/C(C)=N\C(C)SCC=N | 0.0 |
| CC[C@@H](C)N1N=CCS[C@@H]1C | 8.1 ± 0.8 |
| C[CH-]/[N+](=N\[C@H]1CS1)[C@H](C)CC | 36.8 ± 0.8 |
| C=C/N=[N+](/[C@H](C)CC)[C@@H](C)[S-] | 47.7 ± 0.8 |

---

| isomer | energy |
|---|---|
| O=C(Br)[C@]1(F)[C@@H]2C=N[C@@H]21 | 0.0 |
| O=C(Br)[C@@]1(F)[C@@H]2[C@@H]3[C@H]1N32 | 4.4 ± 0.6 |
| FC1=C(Br)ON2C=CC12 | 27.7 ± 0.6 |